Calculated start, saddle point and product (gas phase, no zero-point energy; ±6 kJ/mol)

C=C(C)[C@@H]1SC[C@@H]1N → CC(C)=CC(N)C=S

19
reactant, positions in Å
C -0.156 0.761 1.610
C -0.428 -0.393 0.993
C -0.908 -1.597 1.750
C -0.239 -0.653 -0.472
S 1.395 -1.491 -0.768
C 1.708 0.257 -1.230
C 0.201 0.470 -1.431
N -0.313 1.813 -1.206
H 0.198 1.632 1.080
H -0.288 0.836 2.680
H -1.892 -1.912 1.395
H -0.973 -1.393 2.816
H -0.226 -2.435 1.599
H -1.071 -1.249 -0.848
H 2.340 0.384 -2.105
H 2.094 0.820 -0.385
H -0.037 0.106 -2.434
H -0.435 2.297 -2.084
H -1.216 1.778 -0.752

19
transition state, 204 kJ/mol above the reactant
C 0.500 0.632 1.304
C -0.497 -0.330 0.958
C -1.021 -1.253 2.023
C -0.824 -0.493 -0.351
S 1.976 -1.604 -1.471
C 1.443 0.006 -1.177
C -0.068 0.241 -1.422
N -0.333 1.687 -1.379
H 0.499 1.600 0.828
H 1.039 0.524 2.238
H -1.704 -1.986 1.602
H -1.541 -0.700 2.804
H -0.194 -1.786 2.493
H -1.548 -1.242 -0.642
H 2.092 0.779 -1.591
H 1.511 0.174 -0.011
H -0.314 -0.198 -2.391
H 0.068 2.131 -2.196
H -1.330 1.853 -1.412

19
product, 2 kJ/mol relative to the reactant
C 0.473 0.872 1.390
C -0.463 -0.196 0.910
C -1.245 -0.876 1.997
C -0.621 -0.583 -0.364
S 2.115 -1.725 -2.491
C 1.512 -0.554 -1.557
C 0.089 -0.062 -1.595
N 0.104 1.400 -1.660
H -0.070 1.593 2.005
H 1.234 0.425 2.036
H -1.908 -1.641 1.598
H -1.845 -0.149 2.548
H -0.570 -1.340 2.718
H -1.295 -1.408 -0.557
H 2.134 -0.060 -0.814
H 0.956 1.404 0.579
H -0.388 -0.524 -2.464
H 0.368 1.698 -2.590
H -0.825 1.757 -1.481

Bond lengths, start to saddle to product (Å; atoms in order): C4–S5 1.86, 3.21, 3.65; C6–H16 1.09, 1.18, 2.95; C1–H16 3.01, 1.72, 1.08